[R]C(C(=O)O)C(=O)O: calculated barriers for 7 substituents R (gas phase, electronic energies; lowest routes found; machine-learned potential, ±1.7 kJ/mol)

R = methoxy: COC(C(=O)O)C(=O)O → COC1C(=O)OC1(O)O

| R | barrier (kJ/mol) | reaction energy (kJ/mol) |
|---|---|---|
| methoxymethyl | 183 | 76 |
| tert-butyl | 184 | 88 |
| dimethylamino | 185 | 72 |
| methoxy | 187 | 79 |
| propargyl | 190 | 88 |
| allyl | 193 | 88 |
| amino | 205 | 85 |